[4+2] cycloaddition: 10 computed examples (electronic energies, gas phase; relative to separate molecules)

barrier, reaction energy in kcal/mol
C=Cc1ccc(F)cc1.C=P>>C=CC1=C[C@H]2PC[C@@H]1C=C2F  19.5 ± 0.8  -8.8 ± 0.8
C=C/C=C/OC.C=CS>>CO[C@H]1C=CC[C@H](S)C1  24.1 ± 0.6  -40.0 ± 0.6
C=C/C=C\OC.C=CC=O>>C=C[C@H]1CC=C[C@H](OC)O1  24.6 ± 0.4  -27.3 ± 0.4
C=C/C=C/OC.C=CC#CC>>C=CC1=C(C)CC=CC1OC  26.0 ± 0.4  -50.6 ± 0.4
C=CCN.Oc1ccccc1>>NC[C@H]1C[C@H]2C=C[C@@H]1C=C2O  35.9 ± 0.8  1.3 ± 0.8
C=CO.C=Cc1ccc(F)cc1>>C=C[C@@]12C=C[C@@](F)(C=C1)[C@H](O)C2  37.8 ± 0.8  4.1 ± 0.8
C#[N+][O-].C=Cc1ccc(C#N)cc1>>C=C[C@@]12C=C[C@@](C#N)(C=C1)C=[N+]2[O-]  40.5 ± 0.9  19.1 ± 0.9
C=C.c1ccncc1>>C1=CN2C=CC1CC2  43.7 ± 0.6  13.5 ± 0.6
C=Cc1cccs1.Oc1ccccc1>>C=CC1=C[C@H]2[C@@H]3C=C[C@@H](C(O)=C3)[C@H]2S1  46.6 ± 1.0  18.1 ± 1.0
C=CS(C)=O.c1cc[nH]c1>>C[S+]1[CH-]CC2NC=CC2O1  50.2 ± 0.8  21.5 ± 0.7